Computed reactions and their energies (gas phase, no zero-point energy; products apart; machine-learned potential, ±0.7 kcal/mol)

From CSC(=S)C(C)(C)C(C)=N
1. C=[S+][C-](S)C(C)(C)C(C)=N; ΔE = 42 kcal/mol
2. C=C(N)C(C)(C)C(=S)SC; ΔE = 6 kcal/mol
3. CSC1SCC(=N)C1(C)C; ΔE = -5 kcal/mol
4. CC#N.CSC(=S)C(C)C; ΔE = 5 kcal/mol
5. C.CSC(=S)C(C)(C)C#N; ΔE = 5 kcal/mol
6. C=S.CC(=N)C(C)(C)C=S; ΔE = 38 kcal/mol

From COCC1NCO1
1. C=O.COCC=N; ΔE = 3 kcal/mol
2. C=N.COCC=O; ΔE = 2 kcal/mol